Calculated start, saddle point and product (gas phase, electronic energies; ±0.6 kcal/mol)

CC#C/C=C1/CC1(C)F → C=C(F)C(=C)C=C=CC

18
reactant, positions in Å
C 0.953 3.048 1.992
C 0.994 1.659 1.549
C 1.015 0.505 1.191
C 1.046 -0.861 0.783
C 0.143 -1.385 -0.038
C -0.385 -2.558 -0.758
C -1.044 -1.191 -0.856
C -1.035 -0.390 -2.118
F -2.241 -1.068 -0.186
H 1.651 3.658 1.420
H 1.221 3.123 3.044
H -0.045 3.462 1.864
H 1.842 -1.482 1.174
H 0.135 -2.934 -1.630
H -0.911 -3.301 -0.171
H -0.091 -0.531 -2.639
H -1.851 -0.703 -2.767
H -1.149 0.667 -1.886

18
transition state, 60.2 kcal/mol above the reactant
C 0.322 2.728 0.991
C 0.706 1.378 0.493
C 1.289 0.347 1.010
C 1.314 -1.017 0.787
C 0.111 -1.602 0.473
C -0.348 -2.575 -0.479
C -0.987 -1.119 -0.395
C -0.737 -0.137 -1.391
F -2.264 -1.133 0.100
H 0.814 3.511 0.415
H 0.587 2.845 2.038
H -0.754 2.871 0.884
H 2.232 -1.589 0.824
H 0.269 -2.920 -1.303
H -1.167 -3.224 -0.194
H 0.047 -0.324 -2.110
H -1.497 0.596 -1.617
H 0.311 1.081 -0.560

18
product, -17.8 kcal/mol relative to the reactant
C 1.285 2.709 0.612
C 1.303 1.647 -0.452
C 1.068 0.381 -0.226
C 0.902 -0.898 0.030
C -0.339 -1.685 0.072
C -0.267 -2.973 0.454
C -1.642 -1.114 -0.285
C -1.940 0.072 -0.808
F -2.666 -1.963 -0.041
H 2.231 3.247 0.631
H 1.112 2.271 1.592
H 0.497 3.435 0.414
H 1.794 -1.470 0.262
H 0.685 -3.408 0.719
H -1.145 -3.595 0.505
H -1.164 0.781 -1.029
H -2.970 0.318 -1.014
H 1.503 1.961 -1.471

Changing bonds at start, saddle and product (Å; atoms numbered as listed): C6–C7 1.52, 1.59, 2.43; C8–H18 1.09, 1.81, 3.98; C2–H18 4.17, 1.16, 1.09


CC[C@](C)(F)[C@@H](C)O → CC/C(C)=C(/C)O.F (loss of hydrogen fluoride)

21
reactant, positions in Å
C 1.642 -0.163 1.965
C 0.431 0.371 1.211
C 0.508 0.169 -0.294
C 0.786 -1.265 -0.701
F 1.599 0.926 -0.755
C -0.713 0.722 -1.027
C -1.965 -0.125 -0.862
O -0.934 2.041 -0.547
H 1.700 -1.249 1.923
H 1.587 0.124 3.013
H 2.563 0.245 1.552
H 0.319 1.439 1.388
H -0.478 -0.110 1.578
H 0.096 -1.951 -0.211
H 0.692 -1.380 -1.780
H 1.801 -1.529 -0.416
H -0.431 0.755 -2.085
H -2.232 -0.218 0.189
H -1.837 -1.118 -1.288
H -2.797 0.355 -1.378
H -1.549 2.475 -1.140

21
transition state, 58.6 kcal/mol above the reactant
C 1.993 0.237 1.718
C 0.573 0.584 1.312
C 0.065 -0.089 0.086
C 0.486 -1.481 -0.214
F 1.433 0.768 -1.228
C -0.981 0.518 -0.658
C -1.953 -0.282 -1.493
O -1.579 1.618 -0.017
H 2.095 -0.805 2.016
H 2.293 0.850 2.566
H 2.663 0.436 0.885
H 0.451 1.655 1.179
H -0.144 0.303 2.096
H -0.128 -2.144 0.404
H 0.327 -1.734 -1.255
H 1.530 -1.635 0.032
H 0.042 0.843 -1.289
H -2.716 -0.738 -0.862
H -1.461 -1.060 -2.070
H -2.453 0.381 -2.196
H -1.751 2.290 -0.678

21
product, 6.0 kcal/mol relative to the reactant
C 1.833 0.372 1.702
C 0.310 0.417 1.577
C -0.200 -0.225 0.311
C 0.252 -1.638 0.064
F 1.584 0.964 -1.839
C -1.061 0.421 -0.495
C -1.660 -0.075 -1.771
O -1.483 1.680 -0.135
H 2.201 -0.653 1.727
H 2.151 0.859 2.622
H 2.313 0.879 0.866
H -0.037 1.445 1.635
H -0.128 -0.115 2.427
H 0.201 -2.201 0.997
H -0.356 -2.159 -0.669
H 1.290 -1.675 -0.272
H 0.951 0.699 -1.207
H -2.742 -0.164 -1.668
H -1.260 -1.036 -2.074
H -1.454 0.635 -2.575
H -1.920 2.084 -0.887

Bond lengths, start to saddle to product (Å; atoms in order): C3–F5 1.41, 2.08, 3.04; C6–H17 1.10, 1.25, 2.15; F5–H17 2.43, 1.39, 0.93